Computed reactions, easiest found (gas phase, electronic energies; products apart; ±3 kJ/mol)

{
 "reactant": "C=CO[SiH](C)C(O)(Br)Br",
 "reactions_kj_mol": [
  {
   "product": "Br.C=CO[SiH](C)C(=O)Br",
   "barrier": 113,
   "reaction_energy": 8,
   "type": "loss of hydrogen bromide"
  },
  {
   "product": "C[C@H]1O[Si@@H](C)C(Br)(Br)O1",
   "barrier": 148,
   "reaction_energy": -53
  },
  {
   "product": "C=CO[Si@H](Br)[C@](C)(O)Br",
   "barrier": 163,
   "reaction_energy": -114
  },
  {
   "product": "C#C.C[SiH](O)C(O)(Br)Br",
   "barrier": 350,
   "reaction_energy": 119,
   "type": "loss of acetylene"
  }
 ]
}

{
 "reactant": "O=C(F)C1OCN=C1Cl",
 "reactions_kj_mol": [
  {
   "product": "Clc1cocn1.O=CF",
   "barrier": 227,
   "reaction_energy": 32
  },
  {
   "product": "C=N[C]Cl.O=CC(=O)F",
   "barrier": 240,
   "reaction_energy": 272,
   "type": "retro-[3+2] cycloaddition"
  },
  {
   "product": "F.O=C=C1OCN=C1Cl",
   "barrier": 276,
   "reaction_energy": 148,
   "type": "loss of hydrogen fluoride"
  },
  {
   "product": "C=NC(Cl)(C=O)C(=O)F",
   "barrier": 289,
   "reaction_energy": 54
  },
  {
   "product": "C=NC(Cl)C(=O)C(=O)F",
   "barrier": 290,
   "reaction_energy": 59
  },
  {
   "product": "O=C(F)C1OC=[NH+][C-]1Cl",
   "barrier": 320,
   "reaction_energy": 171,
   "type": "[1,2] hydrogen shift"
  }
 ]
}

{
 "reactant": "O=C1C2=NCC1O2",
 "reactions_kj_mol": [
  {
   "product": "O=C1C2CN1[C]O2",
   "barrier": 4,
   "reaction_energy": -55,
   "type": "[1,2] shift of a group"
  }
 ]
}